Computed barriers and reaction energies (electronic energies, gas phase; reactants and products apart; machine-learned potential, ±0.5 kcal/mol)

reactant: C#[C:1]Cl.C[N:2](C)C
product: [CH-]=[C:1](Cl)[N+:2](C)(C)C
bonds: formed C1-N2
barrier: 21.1 kcal/mol
reaction energy: +13.0 kcal/mol

reactant: C#[C:1][Cl:2].CN(C)[CH3:3]
product: C#[CH:1].CN(C)[CH2:3][Cl:2]
bonds: broken C1-Cl2, C3-H4; formed C1-H4, Cl2-C3
barrier: 48.8 kcal/mol
reaction energy: -12.9 kcal/mol